Calculated reactions, lowest barriers found (electronic energies, gas phase; reactants and products apart; from a machine-learned potential, ±0.03 eV)

reactant: N=CCO.Nc1ccccc1
product: NC1=C[C@H]2C=C[C@@H]1N[C@H]2CO
barrier: 1.78 eV
reaction energy: 0.63 eV

reactant: N=CCO.Nc1ccccc1
product: NC(CO)Nc1ccccc1
barrier: 2.05 eV
reaction energy: -0.65 eV

reactant: N=CCO.Nc1ccccc1
product: NC1(N/C=C\O)C=CC=CC1
barrier: 2.13 eV
reaction energy: 0.74 eV

reactant: N=CCO.Nc1ccccc1
product: NC1(/N=C/CO)C=CCC=C1
barrier: 2.72 eV
reaction energy: 0.74 eV

reactant: N=CCO.Nc1ccccc1
product: NC1=CC(/N=C\CO)CC=C1
barrier: 2.95 eV
reaction energy: 0.90 eV

reactant: N=CCO.Nc1ccccc1
product: N[C@@H]1C=C[C@@H](/N=C/CO)C=C1
barrier: 3.16 eV
reaction energy: 0.91 eV

reactant: N=CCO.Nc1ccccc1
product: CO.N=CNc1ccccc1
barrier: 3.86 eV
reaction energy: -0.01 eV